Computed reactions and their energies (gas phase, no zero-point energy; products apart; closed-shell steps only)

From C/C=C(/C)C(C)CCl
- C=C(C)/C(C)=C\C.Cl: ΔE +66 ± 2 kJ/mol
- C/C=C(/C)CC(C)Cl: ΔE -12 ± 2 kJ/mol
- C[C@H]1C[C@@]1(C)[C@H](C)Cl: ΔE +15 ± 2 kJ/mol
- C=C/C(C)=C/C.CCl: ΔE +89 ± 2 kJ/mol
- C.C=C/C(C)=C/CCl: ΔE +76 ± 2 kJ/mol
- C.C=C/C(C)=C\CCl: ΔE +78 ± 2 kJ/mol
From C=C=C1OC(N=O)COC1=S
- C=C1C2=C([S-])OCC(O2)[N+]1=O: ΔE +44 ± 9 kJ/mol
- C#CC1=C(S)OCC(N=O)O1: ΔE +23 ± 3 kJ/mol
- C=C=C1O/C(=N/O)COC1=S: ΔE -78 ± 3 kJ/mol
- C=CC(=O)C(=S)O/C=C\N=O: ΔE -67 ± 3 kJ/mol
- C=C=C(OC(=C)N=O)C(=O)S: ΔE -3 ± 3 kJ/mol
- C=C=C1O/C(=N/[O-])COC1=[SH+]: ΔE +145 ± 9 kJ/mol